Loss of ammonia, calculated (gas phase, electronic energies; products apart; closed-shell steps only; ±0.6 kcal/mol)

(reaction energy, barrier; kcal/mol)
CSCC(N)N=C=N → CSC/C=N\C#N.N: 12.1, 38.2
CO[C@H](C)ON[C@@H](C)N → C/C=N/OC(C)OC.N: 5.0, 53.9
C/C=C/C(CBr)=C(\N)C(N)O → C/C=C/C(=C/Br)C(/N)=C/O.N: 20.8, 56.9
N=CCC(F)(Cl)CCN → C=CC(F)(Cl)CC=N.N: 16.2, 59.8
CC1=CC[C@H](N)[C@H]1SF → CC1=CC=CC1SF.N: 14.3, 66.6
CSCC(N)N=C=N → CS/C=C/N=C=N.N: 16.4, 72.0